Calculated reaction path (gas phase, no zero-point energy; machine-learned potential, ±2 kJ/mol)

CCC(=O)/C(C)=C\S → CC/C(O)=C(\C)C=S ([1,5] hydrogen shift)

Reactant (Å):
C 0.29 -0.84 2.54
C -0.15 0.04 1.38
C 0.29 -0.50 0.03
O 0.95 -1.54 -0.02
C -0.09 0.27 -1.17
C -0.90 1.53 -0.99
C 0.25 -0.11 -2.42
S 1.16 -1.46 -3.01
H 1.37 -0.94 2.56
H -0.13 -1.84 2.44
H -0.05 -0.42 3.48
H 0.25 1.05 1.49
H -1.23 0.15 1.36
H -1.10 1.99 -1.96
H -0.38 2.26 -0.38
H -1.86 1.33 -0.52
H -0.08 0.52 -3.24
H 1.38 -1.99 -1.79

Transition state (Å), 18 kJ/mol above it:
C 0.36 -0.94 2.45
C -0.12 -0.01 1.34
C 0.28 -0.46 -0.04
O 0.95 -1.52 -0.14
C -0.12 0.32 -1.17
C -0.93 1.57 -0.97
C 0.23 -0.07 -2.45
S 1.13 -1.45 -2.88
H 1.44 -1.04 2.44
H -0.06 -1.94 2.32
H 0.04 -0.56 3.42
H 0.28 1.00 1.49
H -1.20 0.10 1.36
H -1.13 2.04 -1.93
H -0.40 2.30 -0.35
H -1.88 1.36 -0.49
H -0.09 0.55 -3.27
H 1.19 -1.73 -1.37

Product (Å), at 1 kJ/mol:
C 0.35 -0.94 2.43
C -0.12 -0.00 1.33
C 0.26 -0.43 -0.06
O 0.97 -1.54 -0.11
C -0.11 0.30 -1.17
C -0.92 1.55 -0.98
C 0.25 -0.09 -2.48
S 1.12 -1.41 -2.99
H 1.44 -1.04 2.42
H -0.07 -1.94 2.30
H 0.04 -0.56 3.40
H 0.28 1.00 1.49
H -1.20 0.11 1.36
H -1.12 2.02 -1.95
H -0.40 2.29 -0.37
H -1.88 1.35 -0.51
H -0.11 0.58 -3.26
H 1.18 -1.75 -1.07

Bond lengths, start to saddle to product (Å; atoms in order): S8–H18 1.34, 1.54, 1.95; O4–H18 1.88, 1.27, 1.01